Easiest reactions found, calculated (electronic energies, gas phase; reactants and products apart; from a machine-learned potential, ±0.6 kcal/mol)

Reactant: CC(N=N)ON.O=C1[C@H]2N=N[C@@H]12
Product: C[C@@H](N=N)ON[C@]1(O)[C@@H]2N=N[C@@H]21
Barrier: 23.0 kcal/mol
Reaction energy: -20.8 kcal/mol

Reactant: CSC[C@@H](Br)[C@H](C)O
Product: Br.CSCCC(C)=O
Barrier: 52.6 kcal/mol
Reaction energy: 7.2 kcal/mol

Reactant: CSC[C@@H](Br)[C@H](C)O
Product: Br.CSC/C=C(/C)O
Barrier: 54.8 kcal/mol
Reaction energy: 14.3 kcal/mol

Reactant: CSC[C@@H](Br)[C@H](C)O
Product: Br.CS/C=C\C(C)O
Barrier: 58.2 kcal/mol
Reaction energy: 21.5 kcal/mol

Reactant: CSC[C@@H](Br)[C@H](C)O
Product: C=CC(Br)CSC.O
Barrier: 73.0 kcal/mol
Reaction energy: 17.2 kcal/mol

Reactant: CSC[C@@H](Br)[C@H](C)O
Product: C=C(Br)C(C)O.CS
Barrier: 81.1 kcal/mol
Reaction energy: 25.5 kcal/mol

Reactant: CSC[C@@H](Br)[C@H](C)O
Product: CC=O.CSCCBr
Barrier: 94.2 kcal/mol
Reaction energy: 16.1 kcal/mol

Reactant: CSC[C@@H](Br)[C@H](C)O
Product: C.CSCC(Br)C=O
Barrier: 95.0 kcal/mol
Reaction energy: 16.3 kcal/mol